Calculated reactions, lowest barriers found (gas phase, electronic energies; reactants and products apart; machine-learned potential)

C/N=C1\[C@@H](C)[C@@H]1Br

| product | barrier (kcal/mol) | reaction energy (kcal/mol) | kind |
|---|---|---|---|
| C/C=C/C(Br)=N\C | 28.7 ± 0.5 | -23.6 ± 0.5 |  |
| Br.C=NC1=CC1C | 68.8 ± 0.5 | 32.1 ± 0.5 | loss of hydrogen bromide |

---

CN(C)C#N.c1cc[nH]c1

| product | barrier (kcal/mol) | reaction energy (kcal/mol) | kind |
|---|---|---|---|
| CN(C)C1=N[C@@H]2C=C[C@H]1N2 | 35.5 ± 0.7 | 12.6 ± 0.7 | [4+2] cycloaddition |
| CN(C)C(=N)C1C=CN=C1 | 42.0 ± 0.7 | 1.3 ± 0.7 | addition |
| CN(C)C(=N)n1cccc1 | 46.6 ± 0.7 | -17.7 ± 0.7 | addition |
| CN(C#N)CC1C=CCN1 | 66.0 ± 0.7 | 3.3 ± 0.7 | addition |
| CN(C)C(=N)c1ccc[nH]1 | 76.5 ± 0.7 | -21.9 ± 0.7 | addition |
| CN(C#N)CC1C=CNC1 | 81.9 ± 2.1 | -0.1 ± 0.7 | addition |

---

C=CC(=C)C.N#CBr

| product | barrier (kcal/mol) | reaction energy (kcal/mol) | kind |
|---|---|---|---|
| CC1=CCN=C(Br)C1 | 24.7 ± 0.6 | -36.3 ± 0.6 | [4+2] cycloaddition |
| CC1=CCC(Br)=NC1 | 26.0 ± 0.6 | -36.1 ± 0.6 | [4+2] cycloaddition |
| C=CC(=C)C/N=C/Br | 42.9 ± 0.6 | -8.8 ± 0.6 | addition |

---

FC1C=C1CCS

| product | barrier (kcal/mol) | reaction energy (kcal/mol) | kind |
|---|---|---|---|
| FC1(CCS)C=C1 | 41.2 ± 0.5 | 1.1 ± 0.5 | [1,3] shift of a group |
| C=C1CC1F.C=S | 44.1 ± 0.5 | 25.2 ± 0.5 |  |
| F.SCC=C1C=C1 | 53.1 ± 0.5 | 23.9 ± 0.5 | loss of hydrogen fluoride |
| C=CC1=CC1F.S | 71.3 ± 0.5 | 18.5 ± 0.5 | loss of hydrogen sulfide |

---

CN(C)CCOC=N

| product | barrier (kcal/mol) | reaction energy (kcal/mol) | kind |
|---|---|---|---|
| C=CN(C)C.NC=O | 49.0 ± 0.6 | -2.2 ± 0.6 |  |
| CN(C)CCNC=O | 56.1 ± 0.6 | -18.4 ± 0.6 | [1,3] shift of a group |
| CN(C)CCO.[C-]#[NH+] | 79.4 ± 0.6 | 26.2 ± 0.6 |  |
| CN(C)C1NCCO1 | 80.5 ± 0.6 | -4.6 ± 0.6 |  |

---

BO[C@@]12C[C@@H]1CN2O

| product | barrier (kcal/mol) | reaction energy (kcal/mol) | kind |
|---|---|---|---|
| BO/C(CC=C)=N\O | 33.7 ± 0.6 | -28.8 ± 0.6 |  |
| BOC1=[N+]([O-])CCC1 | 60.0 ± 0.6 | -31.8 ± 0.6 |  |
| BO[C@@]12C[C@@H]1C=N2.O | 65.9 ± 0.6 | -7.1 ± 0.6 | loss of water |

---

COC(=O)C#N.c1ccoc1

| product | barrier (kcal/mol) | reaction energy (kcal/mol) | kind |
|---|---|---|---|
| COC(=O)C1=N[C@@H]2C=C[C@H]1O2 | 28.1 ± 0.8 | 8.1 ± 0.8 | [4+2] cycloaddition |
| CO[C@@]1(C#N)O[C@H]2C=C[C@@H]1O2 | 35.7 ± 0.8 | 15.9 ± 0.8 | [4+2] cycloaddition |
| N#CC(=O)OCC1C=CCO1 | 62.9 ± 0.8 | -5.5 ± 0.8 | addition |
| COC1=C=N[C@@H]2C=CO[C@@H]2O1 | 71.3 ± 0.8 | 58.1 ± 0.8 | [4+2] cycloaddition |
| COC1=C=N[C@@H]2OC=C[C@@H]2O1 | 71.6 ± 0.8 | 59.7 ± 0.8 | [4+2] cycloaddition |
| COC(O)(C#N)c1ccco1 | 73.4 ± 0.8 | -1.9 ± 0.8 | addition |
| COC(=O)C(=N)c1ccoc1 | 89.2 ± 0.8 | -19.9 ± 0.8 | addition |

---

N#CCl.c1ccncc1

| product | barrier (kcal/mol) | reaction energy (kcal/mol) | kind |
|---|---|---|---|
| ClC1=N[C@@H]2C=C[C@H]1C=N2 | 37.3 ± 0.7 | 6.6 ± 0.7 | [4+2] cycloaddition |
| ClC1=N[C@@H]2C=C[C@H]1N=C2 | 38.3 ± 0.7 | 6.9 ± 0.7 | [4+2] cycloaddition |
| ClC1=NC2C=CN1C=C2 | 53.2 ± 0.6 | 28.5 ± 0.7 | [4+2] cycloaddition |
| ClC1=N[C@@H]2C=CN=C[C@H]12 | 57.4 ± 2.1 | 21.2 ± 0.7 | [2+2] cycloaddition |
| ClC1=NN2C=CC1C=C2 | 58.0 ± 0.6 | 44.0 ± 0.7 | [4+2] cycloaddition |
| N#C[C@@H]1N=CC=C[C@@H]1Cl | 65.8 ± 2.2 | 0.5 ± 0.7 |  |

---

CC[C@@H](Cl)[C@@](C)(O)S

| product | barrier (kcal/mol) | reaction energy (kcal/mol) | kind |
|---|---|---|---|
| CCC(Cl)C(C)=S.O | 39.6 ± 0.6 | 12.1 ± 0.6 | loss of water |
| CCC(Cl)C(C)=O.S | 47.3 ± 0.6 | 9.6 ± 0.6 | loss of hydrogen sulfide |
| CC[C@H](O)[C@@](C)(S)Cl | 59.1 ± 0.6 | 2.0 ± 0.6 |  |
| CC/C(Cl)=C(/C)O.S | 60.9 ± 0.6 | 20.2 ± 0.6 | loss of hydrogen sulfide |
| C=C(O)C(Cl)CC.S | 62.6 ± 0.6 | 19.9 ± 0.6 | loss of hydrogen sulfide |
| C/C=C\C(C)(O)S.Cl | 63.5 ± 0.6 | 21.7 ± 0.6 | loss of hydrogen chloride |
| CC/C(Cl)=C(\C)S.O | 72.0 ± 0.6 | 13.9 ± 0.6 | loss of water |

---

BO.N#CN

| product | barrier (kcal/mol) | reaction energy (kcal/mol) | kind |
|---|---|---|---|
| N#CN[BH2-][OH2+] | 16.6 ± 0.3 | -1.7 ± 0.3 | addition |
| N/C=N/BO | 17.4 ± 0.3 | -45.3 ± 0.4 | addition |
| N#CNBO.[H][H] | 28.1 ± 0.3 | -23.2 ± 0.3 |  |
| N=C(N)BO | 34.8 ± 0.3 | -28.9 ± 0.3 | addition |
| BOC(=N)N | 45.4 ± 0.4 | -14.0 ± 0.3 | addition |